[R]CS(=O)(=O)Cl with vinyl alcohol (addition): computed barriers for 9 substituents R (electronic energies, gas phase; relative to separate molecules; lowest routes found; machine-learned potential, ±0.8 kcal/mol)

R = methoxy: C=CO.COCS(=O)(=O)Cl → COCS(=O)(O)(Cl)CC=O

R,barrier / kcal/mol,reaction energy / kcal/mol
cyclopropyl,43,33
oxiranyl,40,31
ethynyl,39,31
vinyl,42,34
hydroxy,41,22
cyanomethyl,41,32
chloro,40,29
carboxy,42,32
methoxy,41,35